Computed reactions and their energies (electronic energies, gas phase; from a machine-learned potential, ±0.03 eV)

Reactions of N#CC1=CN/C(=C\F)O1
* N#C/C([O-])=C/[NH+]=C=CF, reaction energy 1.60 eV
* N#CC1=C[N-]/C(=C\F)[OH+]1, reaction energy 2.39 eV